Computed reactions, easiest found (electronic energies, gas phase; reactants and products apart; closed-shell steps only; machine-learned potential)

From C#CC1COCC(=C)C1

| product | reaction energy (kcal/mol) | barrier (kcal/mol) | kind |
|---|---|---|---|
| C#CC(C=O)CC(=C)C | -0.6 ± 0.4 | 57.7 ± 0.4 |  |
| C#CC(=C)CC(=C)CO | 8.1 ± 0.4 | 74.5 ± 0.4 |  |
| C1=CCC2COCC=1C2 | 73.5 ± 0.4 | 88.4 ± 0.4 |  |
| C#CC(C)CC(=C)C=O | -4.3 ± 0.4 | 90.0 ± 2.1 |  |


From FC1=N[C@]2(S)C[C@@H]2S1

| product | reaction energy (kcal/mol) | barrier (kcal/mol) | kind |
|---|---|---|---|
| FC1=[NH+][C@]2([S-])C[C@@H]2S1 | 28.8 ± 0.6 | 40.7 ± 0.6 | [1,3] hydrogen shift |
| FC1N=C(S)C=CS1 | -10.9 ± 0.6 | 41.9 ± 0.6 |  |
| C=C/C(S)=N\C(F)=S | 2.6 ± 0.6 | 45.0 ± 0.6 |  |
| FC1=NC(=S)CCS1 | -15.3 ± 0.6 | 59.8 ± 0.6 |  |
| CC1SC(F)=NC1=S | -17.9 ± 0.6 | 63.0 ± 0.6 |  |


From CSN1CCC1(C)Br

| product | reaction energy (kcal/mol) | barrier (kcal/mol) | kind |
|---|---|---|---|
| Br.C=C1CCN1SC | 22.6 ± 0.6 | 24.1 ± 0.6 | loss of hydrogen bromide |
| Br.CSN1CC=C1C | 27.9 ± 0.6 | 28.4 ± 0.6 | loss of hydrogen bromide |
| C=C(Br)CCNSC | 2.9 ± 0.6 | 73.9 ± 0.6 |  |


From C=CC1(F)COCCO1

| product | reaction energy (kcal/mol) | barrier (kcal/mol) | kind |
|---|---|---|---|
| C=CC1=COCCO1.F | 11.1 ± 0.7 | 54.6 ± 0.6 | loss of hydrogen fluoride |
| FC/C=C1\COCCO1 | 8.7 ± 0.6 | 59.5 ± 0.6 | [1,3] shift of a group |
| C=C=C1COCCO1.F | 34.5 ± 0.7 | 62.1 ± 0.6 | loss of hydrogen fluoride |
| C=COCC(O)(F)C=C | 8.3 ± 0.6 | 84.0 ± 0.6 |  |
| C=COC(F)(C=C)CO | 12.7 ± 0.6 | 84.0 ± 0.6 |  |
| C=C/C(F)=C\OCCO | 17.2 ± 0.7 | 85.5 ± 2.1 |  |
| C=C/C(F)=C/OCCO | 15.8 ± 0.6 | 87.0 ± 0.6 |  |
| C[C@H]1[C@@H]2COC[C@@]1(F)O2 | 1.5 ± 0.6 | 102.7 ± 0.6 |  |


From O=CC1(Br)CCC(=S)C1

| product | reaction energy (kcal/mol) | barrier (kcal/mol) | kind |
|---|---|---|---|
| Br.O=CC1=CC(=S)CC1 | 11.0 ± 0.7 | 49.0 ± 0.6 | loss of hydrogen bromide |
| C=C1CCC(Br)=COS1 | 30.8 ± 0.6 | 51.9 ± 0.6 | [3,3] sigmatropic shift |
| Br.O=CC1=CCC(=S)C1 | 16.0 ± 0.6 | 53.7 ± 0.6 | loss of hydrogen bromide |
| O=CC1(Br)C=C(S)CC1 | 0.3 ± 0.6 | 60.9 ± 0.6 | [1,3] hydrogen shift |
| O=CC1(Br)CC=C(S)C1 | 2.3 ± 0.6 | 62.6 ± 0.7 | [1,3] hydrogen shift |
| Br.O=C=C1CCC(=S)C1 | 22.8 ± 0.6 | 67.5 ± 2.1 | loss of hydrogen bromide |
| C=O.S=C1C=C(Br)CC1 | 24.0 ± 0.6 | 73.5 ± 2.1 | loss of formaldehyde |


From COC1(OC)CC=C1C

| product | reaction energy (kcal/mol) | barrier (kcal/mol) | kind |
|---|---|---|---|
| C=CC(C)=C(OC)OC | -7.2 ± 0.4 | 39.8 ± 0.4 | ring opening |
| C=O.COC1=C(C)CC1 | 14.7 ± 0.4 | 48.7 ± 0.4 | loss of formaldehyde |
| CO.COC1=CC=C1C | 53.5 ± 0.4 | 73.9 ± 0.4 | loss of methanol |
| CC1=CCC1=O.COC | 5.4 ± 0.4 | 75.5 ± 0.4 |  |


From C/C=C1\CO[C@H]2C[C@H]2O1

| product | reaction energy (kcal/mol) | barrier (kcal/mol) | kind |
|---|---|---|---|
| CCC(=O)COC1C=C1 | 16.5 ± 0.4 | 62.6 ± 0.4 |  |
| C/C=C1\COC(C)=CO1 | -19.9 ± 0.4 | 64.0 ± 0.4 |  |
| C/C=C1\COC=C(C)O1 | -19.8 ± 0.4 | 65.5 ± 0.4 |  |
| C=C1CO/C(=C/C)CO1 | -13.3 ± 0.4 | 65.9 ± 0.4 |  |
| C=C1COC/C(=C\C)O1 | -13.0 ± 0.4 | 66.8 ± 0.4 |  |
| C/C=C(\CO)OC1C=C1 | 27.1 ± 0.4 | 76.5 ± 0.4 |  |
| C/C=C(/O)COC1C=C1 | 25.2 ± 0.4 | 78.2 ± 0.4 |  |
| C/C=C1\COC=CCO1 | -10.7 ± 0.4 | 85.5 ± 0.4 |  |


From C/C(O)=N\C(C=N)CBr

| product | reaction energy (kcal/mol) | barrier (kcal/mol) | kind |
|---|---|---|---|
| CC(=O)NC(C=N)CBr | -15.4 ± 0.6 | 34.1 ± 0.6 | [1,3] hydrogen shift |


From CC1=C(CS)N1.FC1=C(Br)CC1

| product | reaction energy (kcal/mol) | barrier (kcal/mol) | kind |
|---|---|---|---|
| C[C@]1([C@@]2(F)CC[C@@H]2Br)N=C1CS | -63.8 ± 0.8 | 13.5 ± 0.8 | addition |
| C[C@]1([C@]2(F)CC[C@H]2Br)N/C1=C\S | -59.9 ± 0.8 | 26.3 ± 0.8 | addition |


From CC(=N)CCF.CC1N/C1=C/Cl

| product | reaction energy (kcal/mol) | barrier (kcal/mol) | kind |
|---|---|---|---|
| C=C(CCF)N[C@H](Cl)[C@@H]1N[C@@H]1C | -25.8 ± 0.8 | 41.0 ± 0.8 | addition |
| C/C(=C\CF)N[C@H](Cl)[C@@H]1N[C@@H]1C | -28.6 ± 0.8 | 42.2 ± 0.8 | addition |


From O=C=NC[C@H]1CNP[C@H]1Cl

| product | reaction energy (kcal/mol) | barrier (kcal/mol) | kind |
|---|---|---|---|
| Cl.O=C=NCC1C=PNC1 | 11.2 ± 0.7 | 51.8 ± 0.7 | loss of hydrogen chloride |
| C=C1CNPC1Cl.N#CO | 42.2 ± 0.7 | 65.2 ± 0.7 |  |
| NCC(CN=C=O)C(=P)Cl | 23.8 ± 0.7 | 67.3 ± 0.7 |  |
| C=NC=O.ClC1C=CNP1 | 40.2 ± 0.7 | 68.0 ± 0.7 |  |
| C=C1CNPC1Cl.N=C=O | 17.5 ± 0.7 | 75.8 ± 0.7 | loss of isocyanic acid |
| O=C1NC[C@H]2CN1P[C@H]2Cl | -5.8 ± 0.7 | 79.3 ± 0.7 |  |
| OC1=NC[C@@H]2[C@H](Cl)PN[C@H]12 | -0.4 ± 0.7 | 85.0 ± 0.7 |  |
| C=NPC(Cl)CCN=C=O | 20.2 ± 0.7 | 106.6 ± 0.7 |  |


From CCOCC(C)(O)SC

| product | reaction energy (kcal/mol) | barrier (kcal/mol) | kind |
|---|---|---|---|
| CCOCC(C)=O.CS | 11.8 ± 0.6 | 47.1 ± 0.6 | loss of methanethiol |
| C=C.CSC(C)(O)CO | 14.8 ± 0.6 | 73.0 ± 0.6 | loss of ethylene |
| C=C(COCC)SC.O | 16.6 ± 0.6 | 73.5 ± 0.6 | loss of water |
| CCO/C=C(\C)SC.O | 11.1 ± 0.6 | 75.7 ± 0.6 | loss of water |
| CCOC(SC)C(C)=O.[H][H] | 22.3 ± 0.6 | 79.1 ± 0.6 | loss of hydrogen |
| CCOCC(C)=S.CO | 25.1 ± 0.7 | 84.8 ± 0.6 | loss of methanol |
| C.CCOCC(=O)SC | 3.2 ± 0.6 | 86.7 ± 0.6 | loss of methane |
| CCOC.CSC(C)=O | 4.1 ± 0.6 | 90.9 ± 0.6 |  |